Substituent effects on [R]CN with acetic acid, computed (gas phase, no zero-point energy; relative to separate molecules; lowest routes found; ±0.6 kcal/mol)

R = methoxy: CC(=O)O.COCN → COCNC(C)=O.O

barrier, kcal/mol
CC(=O)O.CP(C)CN → CC(=O)NCP(C)C.O: 40.1
CC(=O)CCN.CC(=O)O → CC(=O)CCNC(C)=O.O: 41.7
CC(=O)O.NCCO → CC(=O)NCCO.O: 42.3
CC(=O)O.COCN → COCNC(C)=O.O: 42.7
CC(=O)O.COCCN → COCCNC(C)=O.O: 42.7
CC(=O)O.NCC(F)(F)F → CC(=O)NCC(F)(F)F.O: 45.8
CC(=O)O.CS(=O)CN → CC(=O)NCS(C)=O.O: 46.3